Easiest reactions found, calculated (gas phase, no zero-point energy; reactants and products apart; closed-shell steps only; from a machine-learned potential)

**C=C[C@@H]1C[C@@H]2C[C@]2(F)C1**

| product | barrier (kcal/mol) | reaction energy (kcal/mol) |
|---|---|---|
| C=C[C@@H]1CC(=C)[C@H](F)C1 | 67.3 ± 0.6 | -9.7 ± 0.6 |

**C=C1CC1.CC#CCN**

| product | barrier (kcal/mol) | reaction energy (kcal/mol) |
|---|---|---|
| CC(=C=CN)C1(C)CC1 | 33.1 ± 0.6 | -39.4 ± 0.6 |

**C=CNN[C@@]1(O)N[C@@H](C)O1**

| product | barrier (kcal/mol) | reaction energy (kcal/mol) |
|---|---|---|
| C=CNNC(=N)O.CC=O | 26.5 ± 0.7 | -0.8 ± 0.7 |
| C=CNNC(=O)O.CC=N | 38.8 ± 0.7 | -12.9 ± 0.7 |

**NCN1CS1.S/N=C1\CO1**

| product | barrier (kcal/mol) | reaction energy (kcal/mol) |
|---|---|---|
| CO/C(=N/S)NCN1CS1 | 50.7 ± 0.7 | -45.3 ± 0.7 |

**C[C@@H](C[C@H](O)Cl)C1=C[C@@H]1O**

| product | barrier (kcal/mol) | reaction energy (kcal/mol) |
|---|---|---|
| C=C(C=O)[C@@H](C)C[C@H](O)Cl | 45.5 ± 0.7 | -38.3 ± 0.7 |
| CC(C)C1=CC1O.O=CCl | 95.1 ± 0.7 | 15.0 ± 0.7 |

**CO[SiH2]C(C)ON**

| product | barrier (kcal/mol) | reaction energy (kcal/mol) |
|---|---|---|
| C=CO[SiH2]OC.N | 39.4 ± 0.6 | -53.4 ± 0.5 |
| CC[SiH](OC)ON | 54.2 ± 0.5 | -45.0 ± 0.5 |

**CC1(PN)CO1.N=C1BSC1**

| product | barrier (kcal/mol) | reaction energy (kcal/mol) |
|---|---|---|
| C[C@@]1(P(N)[C@@]2(N)BSC2)CO1 | 26.9 ± 0.8 | -22.6 ± 0.8 |

**O=C/C(O)=C1\OCS1**

| product | barrier (kcal/mol) | reaction energy (kcal/mol) |
|---|---|---|
| C=[O+]/C([S-])=C(/O)C=O | 39.6 ± 2.1 | 26.9 ± 2.1 |
| C=S.O=C=C(O)C=O | 57.6 ± 2.1 | 20.5 ± 0.6 |

**C1CSSCS1**

| product | barrier (kcal/mol) | reaction energy (kcal/mol) |
|---|---|---|
| C1CSS1.C=S | 65.5 ± 2.1 | 46.1 ± 0.4 |
| S=CSCCS | 72.6 ± 0.5 | 13.2 ± 0.5 |
| C=CSSCS | 79.7 ± 0.4 | 19.0 ± 0.4 |
| CC1SCSS1 | 86.8 ± 0.4 | 0.3 ± 0.4 |

**C/C=C(/C)COC1CC1**

| product | barrier (kcal/mol) | reaction energy (kcal/mol) |
|---|---|---|
| C=C(C)CC.O=C1CC1 | 55.7 ± 0.4 | 16.0 ± 0.4 |
| C/C=C(/C)CO/C=C/C | 71.0 ± 0.4 | -10.8 ± 0.4 |
| C=C(C)OC/C(C)=C\C | 72.0 ± 2.0 | -15.0 ± 0.4 |

**C/N=N/SC(C)O**

| product | barrier (kcal/mol) | reaction energy (kcal/mol) |
|---|---|---|
| CC=O.CNN=S | 22.4 ± 0.5 | 18.4 ± 0.5 |
| C=CO.CNN=S | 53.2 ± 0.5 | 27.6 ± 0.5 |
| CC(O)N(C)N=S | 55.6 ± 0.5 | 1.5 ± 0.5 |

**C/C=C(/C)N=N**

| product | barrier (kcal/mol) | reaction energy (kcal/mol) |
|---|---|---|
| C=C/C(C)=N\N | 29.4 ± 0.4 | -2.8 ± 0.4 |
| CC1=NNCC1 | 67.8 ± 0.5 | -17.8 ± 0.4 |
| Cc1cc[nH]n1.[H][H] | 90.6 ± 2.1 | -9.6 ± 0.4 |